Isomers by computed energy, kJ/mol (gas phase, no zero-point energy; best shapes found; machine-learned potential, ±3 kJ/mol)

CNC(C=O)CC(C)=O  0
CNC1=COC(C)(O)C1  10
CNC(C=O)/C=C(\C)O  49
C=C(O)[C@H]1[C@@H](O)[C@@H]1NC  119